Lowest calculated barriers found (gas phase, electronic energies; reactants and products apart)

Reactant: BC(=C)O.F[C@@]1(Cl)[C@H]2N[C@H]21
Product: [BH2-]=C(O)C[C@H]1[NH+]=C[C@]1(F)Cl
Barrier: 22.6 ± 0.7 kcal/mol
Reaction energy: -12.7 ± 2.1 kcal/mol

Reactant: BC(=C)O.F[C@@]1(Cl)[C@H]2N[C@H]21
Product: B[C@H](O)CN1[C@@H]2[C@H]1[C@@]2(F)Cl
Barrier: 35.0 ± 0.7 kcal/mol
Reaction energy: -3.1 ± 0.7 kcal/mol

* * *

Reactant: CCC(F)(S)S
Product: CCC(=S)S.F
Barrier: 39.7 ± 0.4 kcal/mol
Reaction energy: 3.0 ± 0.4 kcal/mol

Reactant: CCC(F)(S)S
Product: CCC(F)=S.S
Barrier: 44.6 ± 0.4 kcal/mol
Reaction energy: 10.7 ± 0.4 kcal/mol

Reactant: CCC(F)(S)S
Product: CC=C(S)S.F
Barrier: 60.4 ± 0.4 kcal/mol
Reaction energy: 10.6 ± 0.4 kcal/mol

Reactant: CCC(F)(S)S
Product: C/C=C(/F)S.S
Barrier: 68.5 ± 2.0 kcal/mol
Reaction energy: 21.5 ± 0.4 kcal/mol

Reactant: CCC(F)(S)S
Product: C/C=C(\F)S.S
Barrier: 69.2 ± 2.0 kcal/mol
Reaction energy: 21.8 ± 0.4 kcal/mol

Reactant: CCC(F)(S)S
Product: CC.FC(=S)S
Barrier: 81.1 ± 0.4 kcal/mol
Reaction energy: 14.6 ± 0.4 kcal/mol

Reactant: CCC(F)(S)S
Product: CC(F)(S)CS
Barrier: 97.7 ± 0.4 kcal/mol
Reaction energy: -3.0 ± 0.4 kcal/mol

* * *

Reactant: CC/C(=C/N)N(C)O
Product: CC/C(C=N)=N\C.O
Barrier: 21.1 ± 0.6 kcal/mol
Reaction energy: -27.6 ± 0.6 kcal/mol

Reactant: CC/C(=C/N)N(C)O
Product: CC/C(C=N)=N/C.O
Barrier: 27.6 ± 0.6 kcal/mol
Reaction energy: -24.1 ± 0.6 kcal/mol

* * *

Reactant: C[C@]1(O)CCP[C@H](CO)O1
Product: CC(=O)CCPC(O)CO
Barrier: 48.2 ± 0.7 kcal/mol
Reaction energy: 6.4 ± 0.7 kcal/mol

Reactant: C[C@]1(O)CCP[C@H](CO)O1
Product: C=C1CCPC(CO)O1.O
Barrier: 70.8 ± 0.7 kcal/mol
Reaction energy: 24.6 ± 0.7 kcal/mol

Reactant: C[C@]1(O)CCP[C@H](CO)O1
Product: CC1=CCPC(CO)O1.O
Barrier: 71.0 ± 0.7 kcal/mol
Reaction energy: 19.2 ± 0.7 kcal/mol

Reactant: C[C@]1(O)CCP[C@H](CO)O1
Product: C=C(O)CCPC(O)CO
Barrier: 73.8 ± 0.7 kcal/mol
Reaction energy: 19.8 ± 0.7 kcal/mol

Reactant: C[C@]1(O)CCP[C@H](CO)O1
Product: CC(O)(O)CCP/C=C/O
Barrier: 74.3 ± 0.7 kcal/mol
Reaction energy: 7.3 ± 0.7 kcal/mol

Reactant: C[C@]1(O)CCP[C@H](CO)O1
Product: C=C1OC(C)(O)CCP1.O
Barrier: 76.3 ± 0.7 kcal/mol
Reaction energy: 12.1 ± 0.7 kcal/mol

Reactant: C[C@]1(O)CCP[C@H](CO)O1
Product: CCPC(CO)OC(C)=O
Barrier: 82.1 ± 0.7 kcal/mol
Reaction energy: -1.7 ± 0.7 kcal/mol

Reactant: C[C@]1(O)CCP[C@H](CO)O1
Product: C=O.CC1(O)CCPCO1
Barrier: 112.7 ± 0.7 kcal/mol
Reaction energy: 22.2 ± 0.7 kcal/mol